Lowest calculated barriers found (electronic energies, gas phase; relative to separate molecules; products apart, ions in contact; closed-shell steps only)

From CC1CN(C)COC1(C)C

| product | barrier (kcal/mol) | reaction energy (kcal/mol) |
|---|---|---|
| C=NC.C=O.CC=C(C)C | 74.2 ± 0.7 | 51.4 ± 0.7 |
| CC1C[NH+](C)[CH-]OC1(C)C | 87.9 ± 0.7 | 56.5 ± 0.7 |
| C=CCN(C)COC(C)C | 91.4 ± 2.1 | 24.9 ± 0.7 |


From C#CS/C(=C/C)CC

| product | barrier (kcal/mol) | reaction energy (kcal/mol) |
|---|---|---|
| CCC1=[S+][C-]=CC1C | 43.2 ± 0.6 | 19.8 ± 0.6 |
| C=[C-]/[S+]=C(\C=C)CC | 50.6 ± 0.6 | 28.3 ± 0.6 |
| C=C=S.CC#CCC | 51.7 ± 0.6 | 18.6 ± 0.6 |
| C/C=C(\CC)C1=CS1 | 57.4 ± 2.1 | 6.5 ± 0.6 |


From O[C@]1(Cl)CCSC[C@H]1Cl

| product | barrier (kcal/mol) | reaction energy (kcal/mol) |
|---|---|---|
| Cl.O=C1CCSCC1Cl | 42.3 ± 0.6 | 13.8 ± 0.6 |
| Cl.OC1=CCSCC1Cl | 45.8 ± 0.7 | 21.5 ± 0.6 |
| Cl.OC1(Cl)C=CSCC1 | 68.4 ± 0.7 | 19.1 ± 0.6 |
| ClC1=C(Cl)CSCC1.O | 82.5 ± 0.7 | 20.9 ± 0.6 |
| C=C[C@](O)(Cl)[C@H](Cl)CS | 84.1 ± 0.7 | 27.3 ± 0.6 |


From CC(C)(C)[NH+]1CC1CO

| product | barrier (kcal/mol) | reaction energy (kcal/mol) |
|---|---|---|
| C.CC(C)=[N+]1CC1CO | 86.9 ± 0.6 | 21.8 ± 0.6 |


From CC(C)C1(C)C=CNC=C1O

| product | barrier (kcal/mol) | reaction energy (kcal/mol) |
|---|---|---|
| CC(C)[C@]1(C)[C@@H]2CN=C[C@@]21O | 66.4 ± 0.8 | 10.9 ± 0.8 |
| CC(C)[C@]1(C)[C@@H]2C=NC[C@@]21O | 67.3 ± 0.8 | 10.4 ± 0.8 |
| CC(C)C1(C)C=CN[C-]=C1[OH2+] | 79.3 ± 0.8 | 79.0 ± 0.8 |
| CC(C)C(C)/C=C\NC=C=O | 91.8 ± 0.8 | 24.0 ± 0.8 |


From CC1CC=C1F.C[SiH2]/C=N/P

| product | barrier (kcal/mol) | reaction energy (kcal/mol) |
|---|---|---|
| C[SiH2][C@H](N=P)[C@@]1(F)CC[C@@H]1C | 25.2 ± 0.8 | -30.8 ± 0.8 |
| C[SiH2][C@H](NP)[C@@]1(F)C=C[C@@H]1C | 36.0 ± 0.8 | -23.2 ± 0.8 |
| C[SiH2]/C=N/P[C@]1(F)CC[C@@H]1C | 42.3 ± 2.2 | -32.5 ± 0.8 |
| C/[SiH]=C\N(P)[C@H]1C[C@H](C)[C@@H]1F | 42.5 ± 0.8 | -4.0 ± 0.8 |


From C1=C[C@@H]2N=N[C@H]12.CP1=CC=1[SiH3]

| product | barrier (kcal/mol) | reaction energy (kcal/mol) |
|---|---|---|
| CP1[C@H]([C@@H]2C=C3N=N[C@H]32)[C@H]1[SiH3] | 43.8 ± 0.8 | -6.5 ± 0.8 |
| CP1C[C@]1([SiH3])N1N=C2C=C[C@H]21 | 47.6 ± 0.8 | -4.5 ± 0.8 |
| CP1C[C@]1([SiH3])[C@H]1C=C2N=N[C@@H]21 | 47.7 ± 0.8 | -5.6 ± 0.8 |
| CP1=CC=1[SiH2][C@H]1C[C@@H]2N=N[C@@H]21 | 51.4 ± 0.8 | -38.1 ± 0.8 |


From CCC1=CCC(O)(S)S1

| product | barrier (kcal/mol) | reaction energy (kcal/mol) |
|---|---|---|
| CCC(=S)CCC(O)=S | 32.4 ± 0.6 | -1.4 ± 0.6 |
| CC/C(S)=C/CC(O)=S | 34.2 ± 0.6 | 2.9 ± 0.6 |
| CCC1=CCC(=S)S1.O | 37.5 ± 0.6 | 2.2 ± 0.6 |
| CCC(=S)CCC(=O)S | 38.3 ± 0.7 | -3.4 ± 0.7 |
| CCC1=CCC(=O)S1.S | 38.4 ± 0.6 | -0.4 ± 0.6 |
| CC/C(S)=C/CC(=O)S | 39.2 ± 0.7 | 0.5 ± 0.6 |
| C/C=C(/CC)SC(O)=S | 76.2 ± 0.6 | 2.1 ± 0.7 |